Calculated relative energies of isomers, kcal/mol (gas phase, no zero-point energy; best shapes found; from a machine-learned potential)

O=C1COC[BH-]1C#[O+] < O=C1COCC12BO2 < O=C1BCOC=C1O < O=C1BCOCC1=O < O=C1[BH-]=COCC1=[OH+]
0.0, 2.3 ± 0.6, 20.1 ± 0.6, 23.4 ± 0.6, 30.5 ± 2.1